Calculated reactions and barriers (gas phase, electronic energies; reactants and products apart)

reactant: Cl[C:1](C[NH2:3])=[O:2].F[B:4](F)[F:5]
product: F[B-:4]1(F)[O:2][C:1](Cl)([F:5])C[NH2+:3]1
bonds: broken B4–F5; formed C1–F5, O2–B4, N3–B4
reaction energy: -33 ± 3 kJ/mol
barrier: 117 ± 3 kJ/mol

reactant: C([C:1](=[O:2])[Cl:3])[NH2:4].F[B:5](F)F
product: F[B-:5](F)(F)[O:2][C:1]1=[NH+:4]C1.[ClH:3]
bonds: broken C1–Cl3, N4–H6; formed C1–N4, O2–B5, Cl3–H6
reaction energy: +137 ± 3 kJ/mol
barrier: 211 ± 3 kJ/mol

reactant: F[B:6](F)F.[CH2:1]([C:2](=[O:3])[Cl:4])[NH2:5]
product: F[B-:6](F)(F)[O:3][C:2]([CH2:1][Cl:4])=[NH2+:5]
bonds: broken C1–N5, C2–Cl4; formed C1–Cl4, C2–N5, O3–B6
reaction energy: -121 ± 3 kJ/mol
barrier: 302 ± 3 kJ/mol

reactant: C(C[C:1](=[O:2])[Cl:3])C[OH:4].F[B:5](F)F
product: F[B-:5](F)(F)[O:2][C:1]1=[O+:4]CCC1.[ClH:3]
bonds: broken C1–Cl3, O4–H6; formed C1–O4, O2–B5, Cl3–H6
reaction energy: -52 ± 3 kJ/mol
barrier: 81 ± 3 kJ/mol

reactant: C#CC[C:1](Cl)=[O:2].F[B:3](F)[F:4]
product: C#CC[C:1](Cl)([O:2][B:3](F)F)[F:4]
bonds: broken B3–F4; formed C1–F4, O2–B3
reaction energy: +20 ± 3 kJ/mol
barrier: 107 ± 3 kJ/mol

reactant: F[B:2](F)[F:3].O=C(Cl)CC#[CH:1]
product: O=C(Cl)CC#[C:1][B:2](F)F.[FH:3]
bonds: broken C1–H4, B2–F3; formed C1–B2, H4–F3
reaction energy: +99 ± 3 kJ/mol
barrier: 207 ± 3 kJ/mol

reactant: Cl[C:1](Cc1ccco1)=[O:2].F[B:3](F)[F:4]
product: F[B:3](F)[O:2][C:1](Cl)(Cc1ccco1)[F:4]
bonds: broken B3–F4; formed C1–F4, O2–B3
reaction energy: +20 ± 4 kJ/mol
barrier: 103 ± 4 kJ/mol

reactant: C1=[CH:3]C[CH:4]=C1.O=C(O)C[C:1](Cl)=[O:2]
product: O=C(O)C[C@@:1]1(Cl)[O:2][C@H:3]2C=C[C@@H:4]1C2
bonds: formed C1–C4, O2–C3
reaction energy: -29 ± 4 kJ/mol
barrier: 97 ± 4 kJ/mol

reactant: C1=C[CH:4]=[CH:3]C1.O=C(O)[CH2:1]C(Cl)=[O:2]
product: O=C(O)/[CH:1]=C(/Cl)[O:2][CH:4]1C=CC[CH2:3]1
bonds: broken C1–H5; formed O2–C4, H5–C3
reaction energy: +14 ± 4 kJ/mol
barrier: 133 ± 4 kJ/mol

reactant: C1=[CH:2]C[CH:3]=C1.O=C(O)[CH2:1]C(=O)Cl
product: O=C(O)[C@@H:1](C(=O)Cl)[C@@H:3]1C=C[CH2:2]C1
bonds: broken C1–H4; formed C1–C3, H4–C2
reaction energy: -85 ± 4 kJ/mol
barrier: 172 ± 4 kJ/mol

reactant: C1=C[CH:4]=C[CH2:3]1.O=C(O)C[C:1](Cl)=[O:2]
product: O=C(O)C[CH:1](Cl)[O:2][CH:4]1C=C[CH:3]=C1
bonds: broken C3–H5; formed C1–H5, O2–C4
reaction energy: +11 ± 4 kJ/mol
barrier: 199 ± 4 kJ/mol

reactant: C1=[CH:3]C=[CH:4]C1.O=C(O)C[C:1](Cl)=[O:2]
product: O=C(O)C[C@:1](Cl)([OH:2])[C@H:4]1C=[C:3]=CC1
bonds: broken C3–H5; formed C1–C4, O2–H5
reaction energy: +213 ± 9 kJ/mol
barrier: 393 ± 4 kJ/mol

reactant: C1=[CH:3]C[CH:4]=C1.SC[C:1](Cl)=[O:2]
product: SC[C@@:1]1(Cl)[O:2][C@@H:4]2C=C[C@H:3]1C2
bonds: formed C1–C3, O2–C4
reaction energy: -19 ± 3 kJ/mol
barrier: 95 ± 3 kJ/mol

reactant: C1=[CH:2]C[CH:3]=C1.O=C(Cl)C[SH:1]
product: O=C(Cl)C[S:1][CH:2]1C=C[CH2:3]C1
bonds: broken S1–H4; formed S1–C2, H4–C3
reaction energy: -87 ± 3 kJ/mol
barrier: 117 ± 3 kJ/mol

reactant: C1=C[CH:4]=[CH:3]C1.O=C(Cl)[CH2:1][SH:2]
product: [O-]/C(Cl)=[CH:1]\[SH+:2][CH:4]1C=CC[CH2:3]1
bonds: broken C1–H5; formed S2–C4, H5–C3
reaction energy: +50 ± 3 kJ/mol
barrier: 131 ± 3 kJ/mol

reactant: C1=C[CH:4]=[CH:3]C1.S[CH2:1]C(Cl)=[O:2]
product: S/[CH:1]=C(/Cl)[O:2][CH:4]1C=CC[CH2:3]1
bonds: broken C1–H5; formed O2–C4, H5–C3
reaction energy: +21 ± 3 kJ/mol
barrier: 140 ± 3 kJ/mol

reactant: C1=C[CH:4]=[CH:3]C1.S[CH2:1]C(Cl)=[O:2]
product: S/[CH:1]=C(/Cl)[O:2][CH:3]1CC=C[CH2:4]1
bonds: broken C1–H5; formed O2–C3, H5–C4
reaction energy: +11 ± 3 kJ/mol
barrier: 169 ± 3 kJ/mol

reactant: C1=[CH:3]C[CH:4]=C1.FC(F)(F)C[C:1](Cl)=[O:2]
product: FC(F)(F)C[C@:1]1(Cl)[O:2][C@@H:4]2C=C[C@H:3]1C2
bonds: formed C1–C3, O2–C4
reaction energy: -23 ± 4 kJ/mol
barrier: 96 ± 4 kJ/mol

reactant: C1=[CH:3]C[CH:4]=C1.O=[C:1](CC(F)(F)F)[Cl:2]
product: O=[C:1](CC(F)(F)F)[C@H:3]1C=C[C@@H:4]([Cl:2])C1
bonds: broken C1–Cl2; formed C1–C3, Cl2–C4
reaction energy: -72 ± 4 kJ/mol
barrier: 122 ± 4 kJ/mol

reactant: C1=C[CH:4]=[CH:3]C1.FC(F)(F)[CH2:1]C(Cl)=[O:2]
product: FC(F)(F)/[CH:1]=C(/Cl)[O:2][CH:3]1CC=C[CH2:4]1
bonds: broken C1–H5; formed O2–C3, H5–C4
reaction energy: +25 ± 4 kJ/mol
barrier: 179 ± 4 kJ/mol

reactant: C1=C[CH:4]=[CH:3]C1.FC(F)(F)[CH2:1]C(Cl)=[O:2]
product: FC(F)(F)/[CH:1]=C(\Cl)[O:2][CH:3]1CC=C[CH2:4]1
bonds: broken C1–H5; formed O2–C3, H5–C4
reaction energy: +29 ± 4 kJ/mol
barrier: 181 ± 4 kJ/mol

reactant: C1=[CH:2]C[CH:3]=C1.O=C(Cl)[CH2:1]C(F)(F)F
product: O=C(Cl)[C@@H:1](C(F)(F)F)[C@H:2]1C=C[CH2:3]C1
bonds: broken C1–H4; formed C1–C2, H4–C3
reaction energy: -78 ± 4 kJ/mol
barrier: 188 ± 4 kJ/mol

reactant: C1=C[CH:3]=[CH:4]C1.CC(=O)OC[C:1](=O)[Cl:2]
product: CC(=O)OC[C:1](=O)[C@@H:3]1C=CC[C@@H:4]1[Cl:2]
bonds: broken C1–Cl2; formed C1–C3, Cl2–C4
reaction energy: -59 ± 4 kJ/mol
barrier: 158 ± 4 kJ/mol

reactant: C1=C[CH:4]=C[CH2:3]1.CC(=O)OC[C:1](Cl)=[O:2]
product: CC(=O)OC[CH:1](Cl)[O:2][CH:4]1C=C[CH:3]=C1
bonds: broken C3–H5; formed C1–H5, O2–C4
reaction energy: +21 ± 4 kJ/mol
barrier: 202 ± 4 kJ/mol

reactant: C1=C[CH:4]=[CH:3]C1.CC(=O)O[CH2:1][C:2](=O)Cl
product: CC(=O)O[CH2:1][C@H:4]1C=CC[C@H:3]1[C:2](=O)Cl
bonds: broken C1–C2; formed C1–C4, C2–C3
reaction energy: -97 ± 4 kJ/mol
barrier: 258 ± 9 kJ/mol